Calculated barriers (gas phase, electronic energies; closed-shell steps only; ±0.6 kcal/mol)

reaction, barrier (kcal/mol)
C/N=C1/N[C@H](C)O[C@H]1C>>CNC1=N[C@H](C)O[C@H]1C  49.7
C/N=C1/N[C@H](C)O[C@H]1C>>C/C=N\C(=N\C)C(C)O  65.2
C/N=C1/N[C@H](C)O[C@H]1C>>C=COC(C)C(=N)NC  70.7
C/N=C1/N[C@H](C)O[C@H]1C>>C=COC(C)/C(N)=N\C  78.7
C/N=C1/N[C@H](C)O[C@H]1C>>C/C=C(\NC)NC(C)=O  82.5
C/N=C1/N[C@H](C)O[C@H]1C>>C.C=NC1=COC(C)N1  86.1
C/N=C1/N[C@H](C)O[C@H]1C>>C/N=C1/NCCOC1C  116.5
CC[C@](C)(ON)[C@@H](C)O>>C=C(CC)C(C)O.NO  62.3
CC[C@](C)(ON)[C@@H](C)O>>C=CC(C)(CC)ON.O  73.7
CC[C@](C)(ON)[C@@H](C)O>>CC=O.CCC(C)ON  86.8
CC[C@](C)(ON)[C@@H](C)O>>C.CCC(C)(C=O)ON  93.8